Computed reactions, easiest found (gas phase, electronic energies; products apart; from a machine-learned potential)

reaction, barrier, reaction energy (kcal/mol)
FC1=C(Br)OBC1 >> FC1=C[BH2-][O+]=C1Br  30 ± 1  +21 ± 1
FC1=C(Br)OBC1 >> FC1C=[BH-][O+]=C1Br  54 ± 1  +40 ± 1
FC1=C(Br)OBC1 >> FC1C[B+]O[C-]1Br  87 ± 1  +65 ± 2
FC1=C(Br)OBC1 >> BrC1=C=CBO1.F  98 ± 1  +70 ± 2
FC1=C(Br)OBC1 >> B=O.C=C=C(F)Br  116 ± 1  +35 ± 1
O=C=[N+]=C=C([O-])O >> O=C1C=NC(=O)O1  25 ± 1  -57 ± 1
O=C=[N+]=C=C([O-])O >> O=C(O)C1=NC1=O  30 ± 1  -13 ± 1
CNC(C)(N)OC(C)C >> CC(C)O.CNC(C)=N  38 ± 1  +5 ± 1
CNC(C)(N)OC(C)C >> C=CC.CNC(C)(N)O  69 ± 1  +15 ± 1
CNC(C)(N)OC(C)C >> CC(N)=O.CNC(C)C  71 ± 1  -6 ± 1
CNC(C)(N)OC(C)C >> C=C(N)OC(C)C.CN  71 ± 1  +20 ± 1
CNC(C)(N)OC(C)C >> C=C(NC)OC(C)C.N  71 ± 1  +15 ± 1